Computed reactions and their energies (electronic energies, gas phase; products apart; closed-shell steps only; ±0.6 kcal/mol)

reactant: CCCC/[C:2](=[CH:1]\C)[Cl:3]
product: CCCC[C:2]#[C:1]C.[ClH:3]
bonds: broken C1-H4, C2-Cl3; formed Cl3-H4
reaction energy: +28 kcal/mol

reactant: C/C=[C:1](/[Cl:2])[CH2:3]CCC
product: CC=[C:1]=[CH:3]CCC.[ClH:2]
bonds: broken C1-Cl2, C3-H4; formed Cl2-H4
reaction energy: +30 kcal/mol

---

reactant: COC(C)C1=[CH:4]OC[N:3]1[NH:2][CH3:1]
product: COC(C)C1=[N:3]CO[CH2:4]1.[CH2:1]=[NH:2]
bonds: broken C1-H5, N2-N3; formed C4-H5
reaction energy: -13 kcal/mol